Calculated barriers for different R in [R]CC#N with pyrrole (addition) (gas phase, no zero-point energy; relative to separate molecules; closed-shell steps only; lowest routes found; from a machine-learned potential, ±3 kJ/mol)

R = hydroxymethyl: N#CCCO.c1cc[nH]c1 → OCC/C=N/C1C=CN=C1

R,barrier / kJ/mol,reaction energy / kJ/mol
carboxy,283,+72
methyl,285,+92
silyl,287,+89
H,289,+92
hydroxymethyl,289,+78